Calculated reaction energies (gas phase, electronic energies; products apart; closed-shell steps only; machine-learned potential, ±3 kJ/mol)

From CCN1CCN(OC)CC1=O
1. CCN1CCN=CC1=O.CO; energy change -72 kJ/mol  (loss of methanol)
2. CCN1CCN(COC)C1=O; energy change -170 kJ/mol
3. CCN1CN(COC)CC1=O; energy change -105 kJ/mol
4. CC[NH+]1CCN(OC)C=C1[O-]; energy change 189 kJ/mol  (hydrogen shift)
5. CC/N=C/CN(CC=O)OC; energy change 143 kJ/mol
From C=CCO/C=C\N
1. C=CCC(N)C=O; energy change -68 kJ/mol  ([3,3] sigmatropic shift)
2. C=C=C.NCC=O; energy change 81 kJ/mol
From C[C@H]1N[C@@H](CN)CO1
1. C/C=N/C(CN)CO; energy change 27 kJ/mol
2. C/C=N/C(C=O)CN.[H][H]; energy change 138 kJ/mol  (loss of hydrogen)
3. COC(C)/N=C/CN; energy change 64 kJ/mol